Computed reactant, transition state and product (electronic energies, gas phase; ±3 kJ/mol)

C=C(C)OOC(Cl)=C=C=NN → CC(=O)CN(N)C#CC(=O)Cl ([3,5] sigmatropic shift)

Start (Å)
C 0.625 1.557 0.016
C -0.593 1.352 -0.480
C -1.238 2.068 -1.615
O -1.388 0.447 0.210
O -1.960 -0.480 -0.772
C -1.180 -1.600 -0.812
Cl -1.781 -2.605 -2.069
C -0.155 -1.895 -0.052
C 0.842 -2.163 0.681
N 1.822 -2.516 1.356
N 2.318 -1.658 2.337
H 1.240 2.354 -0.375
H 1.000 0.958 0.831
H -2.154 2.551 -1.282
H -1.497 1.374 -2.413
H -0.558 2.818 -2.012
H 1.576 -1.143 2.797
H 2.815 -2.222 3.009

Saddle point (Å), 12 kJ/mol above the start
C 0.674 1.422 -0.232
C -0.626 1.349 -0.566
C -1.247 1.855 -1.825
O -1.448 0.820 0.363
O -2.137 -0.516 -0.275
C -1.187 -1.368 -0.626
Cl -1.368 -1.956 -2.254
C -0.146 -1.729 0.112
C 0.876 -1.964 0.812
N 1.931 -2.239 1.421
N 2.157 -1.658 2.653
H 1.368 1.982 -0.840
H 1.016 0.983 0.693
H -2.047 2.555 -1.591
H -1.683 1.027 -2.383
H -0.504 2.344 -2.449
H 1.307 -1.476 3.173
H 2.798 -2.236 3.171

Product (Å), -363 kJ/mol from the start
C 1.426 0.205 0.345
C 0.634 1.504 0.442
C -0.044 1.989 -0.804
O 0.515 2.045 1.521
O -3.017 -2.965 -1.562
C -2.067 -2.271 -1.733
Cl -1.662 -1.654 -3.365
C -1.133 -1.808 -0.778
C -0.342 -1.372 0.033
N 0.584 -0.886 0.846
N 0.273 -0.919 2.227
H 1.707 -0.034 -0.677
H 2.311 0.265 0.974
H -0.650 2.864 -0.587
H -0.662 1.191 -1.218
H 0.708 2.230 -1.556
H 0.045 0.024 2.529
H 1.108 -1.211 2.716

Changing bonds at start, saddle and product (Å; atoms numbered as listed): O4-O5 1.47, 1.63, 6.86; C1-N10 4.45, 4.21, 1.47